Calculated barriers (gas phase, no zero-point energy; closed-shell steps only; ±0.6 kcal/mol)

reactant: CCC[CH:4](C)[S:3][N:2](O)C(C)=[CH2:1]
product: CC([CH3:1])=[N:2]O.CCC[C:4](C)=[S:3]
bonds: broken N2–S3, C4–H5; formed C1–H5
barrier: 39.5 kcal/mol

reactant: CCCC(SN(O)[C:2](C)=[CH2:1])[CH3:3]
product: CCC[C@H]1SN(O)[C@H:2](C)[CH2:1][CH2:3]1
bonds: broken C3–H4; formed C1–C3, C2–H4
barrier: 110.3 kcal/mol


reactant: CO[CH:1]([F:2])[C:3](C)(Cl)[Cl:4]
product: CO[C@@H:1]([C@:3](C)(Cl)[F:2])[Cl:4]
bonds: broken C1–F2, C3–Cl4; formed C1–Cl4, F2–C3
barrier: 58.2 kcal/mol

reactant: COC(F)[C:1](Cl)([CH3:2])[Cl:3]
product: COC(F)[C:1](Cl)=[CH2:2].[ClH:3]
bonds: broken C1–Cl3, C2–H4; formed Cl3–H4
barrier: 58.6 kcal/mol

reactant: CO[CH:1](F)[C:2](C)(Cl)[Cl:3]
product: CO/[C:1](F)=[C:2](\C)Cl.[ClH:3]
bonds: broken C1–H4, C2–Cl3; formed Cl3–H4
barrier: 64.4 kcal/mol

reactant: C[O:1][CH:2](F)[C:3](C)(Cl)[Cl:4]
product: C[O:1][C@@:3](C)(Cl)[C@@H:2](F)[Cl:4]
bonds: broken O1–C2, C3–Cl4; formed O1–C3, C2–Cl4
barrier: 72.2 kcal/mol

reactant: CC(Cl)(Cl)[CH:3]([O:2][CH3:1])[F:4]
product: CC(Cl)(Cl)[CH:3]=[O:2].[CH3:1][F:4]
bonds: broken C1–O2, C3–F4; formed C1–F4
barrier: 78.4 kcal/mol

reactant: COC(F)[C:1](Cl)([CH3:2])[Cl:3]
product: CO[C@@H](F)[C@H:1](Cl)[CH2:2][Cl:3]
bonds: broken C1–Cl3, C2–H4; formed C1–H4, C2–Cl3
barrier: 86.4 kcal/mol